Computed activation energies (gas phase, no zero-point energy; closed-shell steps only; from a machine-learned potential)

**C=CCC[S-]**

| product | barrier (eV) |
|---|---|
| C=CC=C.[SH-] | 1.85 ± 0.02 |
| C=C.C=C[S-] | 2.65 ± 0.02 |
| C=CC[CH-]S | 2.80 ± 0.02 |
| C1CS1.[CH-]=C | 3.16 ± 0.02 |

* * *

**[S-]CC1CO1**

| product | barrier (eV) |
|---|---|
| [O-]CC1CS1 | 0.57 ± 0.02 |
| [O-]C1CSC1 | 1.16 ± 0.02 |
| C=CCS[O-] | 1.98 ± 0.02 |
| [O-]/C=C/CS | 1.98 ± 0.09 |
| SC[C-]1CO1 | 2.24 ± 0.02 |
| C=C([O-])CS | 2.49 ± 0.09 |

* * *

**OB(O)C[S-]**

| product | barrier (eV) |
|---|---|
| [O-]B(O)CS | 0.37 ± 0.02 |
| [CH2-]SB(O)O | 2.05 ± 0.02 |
| O.O=BC[S-] | 2.10 ± 0.02 |
| O[B-](O)=CS | 2.26 ± 0.02 |
| CS.O=B[O-] | 2.51 ± 0.02 |

* * *

**CC[S-]**

| product | barrier (eV) |
|---|---|
| C=C.[SH-] | 2.41 ± 0.01 |
| C[CH-]S | 2.87 ± 0.01 |
| [CH2-]SC | 2.92 ± 0.09 |